Isomers by computed energy, kcal/mol (gas phase, no zero-point energy; best shapes found; machine-learned potential)

CCB(O)/C(=N\O)OC  0.0
CO/C(=N/O)C(C)BO  6.8 ± 0.6
CO/C(=N/O)[BH-]1[OH+]C1C  50.1 ± 0.6
COC(N=O)[BH-]1[OH+]C1C  73.3 ± 0.6

C=CC(C)(O)C(=O)C#N  0.0
C=CC1(C)OC(=N)C1=O  8.9 ± 0.6
C=C[C@]1(C)O[C@]1(O)C#N  15.3 ± 0.6
C/C(O)=C/CN=C=C=O  39.9 ± 0.6

O[C@H]1N[C@@H](S)CO1  0.0
O/C=N/C(S)CO  3.9 ± 0.5
O[C@H]1[NH2+][C@@H]([S-])CO1  17.0 ± 0.5

C/C=C(\C)CCl  0.0
C/C=C\C(C)Cl  0.8 ± 0.4
C=CC(C)CCl  2.9 ± 0.4
C[C@H]1C(Cl)[C@@H]1C  8.8 ± 0.4

BCC(C)(O)C(=N)OCC  0.0
B/C=C(\C)C(N)(O)OCC  3.5 ± 0.7
BC[C@]1(C)O[C@]1(N)OCC  17.7 ± 0.7

C/N=C/CC/C=C/OC  0.0
C/N=C\CC/C=C/OC  3.6 ± 0.6
C=CC(OC)N(C)C=C  6.5 ± 0.6
C=C[C-](OC)/[N+](C)=C\C  33.4 ± 0.7
C=[C-]C(OC)[NH+](C)C=C  82.9 ± 0.6

BC=C(CC)CC  0.0
BC/C(=C\C)CC  2.0 ± 0.5
BCCC(=C)CC  6.3 ± 0.5
CCC1(CC)BC1  17.2 ± 0.5

C=C(Cl)C(=N)/C=C\N  0.0
C=C(Cl)/C(N)=C/C=N  7.5 ± 0.6
C/C(Cl)=C(/N)C1C=N1  29.9 ± 0.6

CCC(C)(C)P(C)Cl  0.0
CCC(C)(Cl)P(C)C  13.8 ± 0.6
CCC(C)=P(C)(C)Cl  22.4 ± 0.6

C=C1C(=O)CCC1O  0.0
C=C[C@H]1OC(=O)[C@@H]1C  5.2 ± 0.3
C=CC(O)C(C)=C=O  24.8 ± 0.3
C[C@]12C[C@H](C1=O)[C@@H]2O  35.0 ± 0.3
C=CC1OC(O)=C1C  38.0 ± 0.3
CC#COC/C=C/O  58.5 ± 0.3